Substitution at carbon, calculated (gas phase, no zero-point energy; relative to the pair in contact; products in contact; from a machine-learned potential, ±0.7 kcal/mol)

barrier, reaction energy in kcal/mol
C=[N+]([O-])[O-].FC(F)CBr | O=[N+]([O-])CCC(F)F.[Br-] | 20.6 | -43.0
C=[N+]([O-])[O-].FC(F)CBr | C=[N+]([O-])OCC(F)F.[Br-] | 19.4 | -14.7
C=[N+]([O-])[O-].CSC(C)=N | CC(=N)C[N+](=O)[O-].C[S-] | 19.2 | -0.8
C=[N+]([O-])[O-].CSC(C)=N | C=[N+]([O-])OC.CC(=N)[S-] | 29.2 | 10.0
C=[N+]([O-])[O-].CSC(C)=N | C=[N+]([O-])OC(C)=N.C[S-] | 35.2 | 15.1